Calculated reactions, lowest barriers found (gas phase, no zero-point energy; products apart)

reaction, barrier, reaction energy (kcal/mol)
CNCC(C)(Br)SC>>CNC[C-](C)[S+](C)Br,31.2 ± 0.6,+22.5 ± 0.6
CNCC(C)(Br)SC>>Br.CN/C=C(\C)SC,35.0 ± 0.6,+16.4 ± 0.6
CNCC(C)(Br)SC>>C=C(Br)CNC.CS,72.7 ± 2.1,+25.4 ± 0.6
CNCC(C)(Br)SC>>C[NH+](C)CC(C)([S-])Br,73.3 ± 0.6,+12.8 ± 0.6
CNCC(C)(Br)SC>>CN[C@H](SC)[C@@H](C)Br,87.6 ± 0.6,-0.4 ± 0.6
CNCC(C)(Br)SC>>C=NC.CSC(C)Br,101.5 ± 0.6,+20.7 ± 0.6